Calculated reaction energies (electronic energies, gas phase; products apart; closed-shell steps only; ±3 kJ/mol)

C[C@@H]1C[C@](C)(C=O)[C@H](F)O1
* C=CC[C@](C)(C=O)[C@@H](O)F, reaction energy 62 kJ/mol
* C[C@@H]1C[C@@](F)(C=O)[C@@H](C)O1, reaction energy 36 kJ/mol
* C=C1C[C@@H](C)O[C@H]1F.C=O, reaction energy 143 kJ/mol
* C[C@@]12C[C@@H](C[C@H]1O)O[C@H]2F, reaction energy -1 kJ/mol
* C/C=C/[C@](C)(C=O)[C@@H](O)F, reaction energy 50 kJ/mol
* CCCC(C)(C=O)C(=O)F, reaction energy -23 kJ/mol
* CC(=O)CC(C)(C=O)CF, reaction energy 22 kJ/mol
NC/C(N)=N\C(=O)Cl
* Cl.NC1=NC(=O)NC1, reaction energy -19 kJ/mol
* Cl.N/C=C(/N)N=C=O, reaction energy 86 kJ/mol
* N/C=C(N)/N=C(\O)Cl, reaction energy 90 kJ/mol
* N=C(CN)NC(=O)Cl, reaction energy -4 kJ/mol